Partners for C=C=CS(C)=O: lowest computed barriers found (gas phase, no zero-point energy; relative to separate molecules; ±0.03 eV)

barrier and reaction energy in eV
aniline → C=C1C2C=CC(C(N)=C2)C1S(C)=O   1.38   -0.58
water → [CH2-]/C(O)=C/[S+](C)O   0.88   -0.32
N,N-dimethylvinylamine → C=C1C=S(C)(=O)C(N(C)C)C1   0.88   -0.65
1,3-butadiene → CS(=O)/C=C1\CC=CCC1   1.11   -2.45